Computed barriers for different R in [R]C(N)(O)CN(C)C (loss of ammonia) (gas phase, no zero-point energy; products apart; lowest routes found; from a machine-learned potential, ±0.6 kcal/mol)

R = methylsulfonyl: CN(C)CC(N)(O)S(C)(=O)=O → CN(C)CC(=O)S(C)(=O)=O.N

| R | barrier (kcal/mol) | reaction energy (kcal/mol) |
|---|---|---|
| methylsulfonyl | 44.3 | +17.1 |
| H | 42.9 | +14.2 |
| fluoro | 41.1 | +8.7 |
| bromo | 41.3 | +7.4 |
| carbamoyl | 44.9 | +14.9 |